Computed reactant, transition state and product (gas phase, no zero-point energy; ±2 kJ/mol)

C[C@@H]1O[C@H](Br)S1 → CC=S.O=CBr (retro-[2+2] cycloaddition)

11
reactant, positions in Å
C 0.966 1.215 -0.117
C -0.107 0.482 0.634
O 0.122 -0.938 0.686
C -0.965 -1.358 -0.073
Br -0.416 -2.195 -1.767
S -1.711 0.277 -0.241
H 0.694 2.266 -0.215
H 1.905 1.147 0.431
H 1.094 0.785 -1.107
H -0.247 0.864 1.642
H -1.563 -2.119 0.414

11
transition state, 169 kJ/mol above the reactant
C 1.158 1.249 0.046
C 0.198 0.265 -0.528
O -0.804 -0.243 0.872
C -1.347 -1.196 0.264
Br -1.934 -2.688 1.231
S 0.727 -1.296 -1.034
H 1.803 1.584 -0.767
H 1.779 0.770 0.798
H 0.645 2.110 0.468
H -0.628 0.709 -1.081
H -1.819 -1.117 -0.708

11
product, 3 kJ/mol relative to the reactant
C 1.426 1.138 -0.116
C 0.583 0.405 -1.098
O -1.635 -0.027 0.966
C -1.824 -1.169 0.729
Br -2.632 -2.387 1.990
S 0.899 -1.057 -1.709
H 1.701 2.115 -0.519
H 2.322 0.578 0.134
H 0.840 1.320 0.787
H -0.327 0.920 -1.402
H -1.574 -1.688 -0.201

Changing bonds at start, saddle and product (Å; atoms numbered as listed): C2–O3 1.44, 1.80, 3.06; C4–S6 1.81, 2.45, 3.66


CC[C@H](F)[C@@H](C)CSC → C/C=C/C(C)CSC.F (loss of hydrogen fluoride)

24
reactant, positions in Å
C 3.155 -0.650 -1.161
C 1.691 -0.235 -1.174
C 0.848 -1.053 -0.218
F 0.950 -2.390 -0.620
C -0.629 -0.675 -0.181
C -1.449 -1.755 0.516
C -0.796 0.671 0.523
S -2.470 1.313 0.287
C -2.282 2.863 1.180
H 3.593 -0.496 -0.175
H 3.260 -1.703 -1.414
H 3.730 -0.068 -1.878
H 1.603 0.819 -0.913
H 1.270 -0.354 -2.174
H 1.263 -1.011 0.795
H -0.971 -0.573 -1.215
H -1.085 -1.906 1.535
H -2.495 -1.462 0.574
H -1.378 -2.701 -0.013
H -0.607 0.553 1.593
H -0.101 1.414 0.133
H -3.237 3.379 1.138
H -2.026 2.678 2.222
H -1.520 3.488 0.717

24
transition state, 248 kJ/mol above the reactant
C 3.150 -0.247 -0.967
C 1.666 -0.262 -1.251
C 0.767 -0.913 -0.394
F 0.645 -2.471 -1.629
C -0.679 -0.558 -0.308
C -1.539 -1.719 0.165
C -0.739 0.646 0.646
S -2.428 1.280 0.762
C -2.076 2.749 1.738
H 3.426 0.592 -0.328
H 3.452 -1.167 -0.469
H 3.720 -0.165 -1.889
H 1.256 0.567 -1.818
H 1.347 -1.334 -1.855
H 1.157 -1.567 0.377
H -1.002 -0.225 -1.296
H -1.241 -2.027 1.169
H -2.588 -1.432 0.202
H -1.414 -2.561 -0.511
H -0.395 0.357 1.642
H -0.098 1.449 0.279
H -3.024 3.257 1.904
H -1.646 2.480 2.701
H -1.404 3.418 1.205

24
product, 34 kJ/mol relative to the reactant
C 3.220 -0.494 -1.240
C 1.757 -0.181 -1.218
C 0.910 -0.556 -0.254
F 0.905 -2.856 -2.408
C -0.553 -0.224 -0.218
C -1.390 -1.487 -0.027
C -0.797 0.793 0.899
S -2.529 1.311 0.951
C -2.355 2.672 2.117
H 3.807 0.423 -1.283
H 3.515 -1.050 -0.353
H 3.480 -1.084 -2.119
H 1.366 0.395 -2.053
H 1.017 -2.107 -1.870
H 1.294 -1.127 0.589
H -0.825 0.249 -1.165
H -1.139 -1.967 0.920
H -2.454 -1.256 -0.014
H -1.204 -2.200 -0.829
H -0.519 0.363 1.865
H -0.182 1.679 0.728
H -3.343 3.097 2.269
H -1.972 2.316 3.072
H -1.694 3.439 1.717

Bond lengths, start to saddle to product (Å; atoms in order): C2–H14 1.09, 1.27, 2.16; C3–F4 1.40, 1.99, 3.15; F4–H14 2.58, 1.35, 0.93